Isomers, calculated energies in kcal/mol (gas phase, no zero-point energy; best shapes found; from a machine-learned potential)

| isomer | energy |
|---|---|
| CN1CN[C@](C)(S)[C@@H]1F | 0.0 |
| C=N[C@](C)(S)[C@H](F)NC | 6.4 ± 0.6 |
| C=[NH+][C@](C)([S-])[C@H](F)NC | 27.4 ± 0.6 |

---

| isomer | energy |
|---|---|
| C/C(=C/C(=O)O)CC=N | 0.0 |
| C=C1C=C(O)OCNC1 | 23.5 ± 0.6 |
| C=C(C)/C=C(/O)OC=N | 27.3 ± 0.6 |
| CC1=CC(O)(OC=N)C1 | 30.1 ± 0.6 |

---

| isomer | energy |
|---|---|
| C[SiH2]C(C#N)B(O)O | 0.0 |
| OB(O)C1C=N[SiH2]C1 | 5.5 ± 0.6 |
| N#CC(C[SiH3])B(O)O | 16.9 ± 0.6 |
| OB(O)C1[C]N[SiH2]C1 | 32.0 ± 0.6 |

---

| isomer | energy |
|---|---|
| CN1C(=O)C[C@H](N)O[C@@H]1CCl | 0.0 |
| CN(C(=O)/C=C/N)C(O)CCl | 9.6 ± 0.8 |
| CN(C(=O)CC=N)C(O)CCl | 12.2 ± 0.8 |
| CN[C@@H](CCl)O[C@@H]1CC(=O)N1 | 23.8 ± 0.8 |
| CN1C(O)=C[C@H](N)O[C@@H]1CCl | 25.1 ± 0.8 |
| C[NH+]1C([O-])=CC(N)OC1CCl | 38.1 ± 0.8 |

---

| isomer | energy |
|---|---|
| N=C(CC=O)[NH2+][SiH2][O-] | 0.0 |
| N=C(N)C(C=O)O[SiH3] | 5.3 ± 0.6 |
| N/C(=C\C=O)NO[SiH3] | 37.1 ± 0.6 |
| N=C(CC=O)NO[SiH3] | 42.2 ± 0.6 |
| N=C(/C=C\O)NO[SiH3] | 42.3 ± 0.6 |

---

| isomer | energy |
|---|---|
| CC[C@@H]1[C@H](C)CCC[C@H]1Br | 0.0 |
| CC[C@H]1[C@@H](CBr)CC[C@H]1C | 7.4 ± 0.7 |
| CCCC(C)CC/C=C/Br | 24.7 ± 0.7 |

---

| isomer | energy |
|---|---|
| N#CCCF | 0.0 |
| CC(F)C#N | 1.8 ± 0.3 |
| [C-]#[N+]CCF | 23.2 ± 0.3 |
| CC1(F)C=N1 | 34.7 ± 0.3 |
| CC1N=C1F | 40.9 ± 0.3 |
| N=C1CC1F | 43.8 ± 0.3 |
| CC1(F)[C]N1 | 65.6 ± 0.3 |
| CC=C=NF | 70.0 ± 0.3 |

---

| isomer | energy |
|---|---|
| O=CCC(F)Br | 0.0 |
| OC(F)/C=C/Br | 3.3 ± 0.4 |
| F[C@H]1C[C@H](Br)O1 | 8.7 ± 0.4 |
| F[C@@H]1OC[C@H]1Br | 12.2 ± 0.4 |

---

| isomer | energy |
|---|---|
| CC1(NN)C=NC=C1N | 0.0 |
| C[C@]1(NN)C=N[C@@H]2N[C@@H]21 | 17.0 ± 0.7 |
| C/C(=C\N=C=CN)NN | 28.3 ± 0.7 |
| C[C@]1(NN)[CH-][N+]#C[C@@H]1N | 67.3 ± 0.6 |

---

| isomer | energy |
|---|---|
| CC(=O)SC(C)(C)C | 0.0 |
| CC(=S)OC(C)(C)C | 12.0 ± 0.6 |
| C=C(O)SC(C)(C)C | 19.7 ± 0.6 |